Reactions found by calculation (gas phase, no zero-point energy; relative to separate molecules; products apart, ions in contact; from a machine-learned potential)

O=S(=O)([O-])OCC([NH2:1])=[O:2] → O=S(=O)([O-])OCC(=[NH:1])[OH:2] (rearrangement): broken N1–H3; formed O2–H3; reaction energy 51 ± 3 kJ/mol, barrier 192 ± 3 kJ/mol

NC([CH2:1]OS(=O)(=O)[O-])=[O:2] → N/C(=[CH:1]\OS(=O)(=O)[O-])[OH:2] ([1,3] hydrogen shift): broken C1–H3; formed O2–H3; reaction energy 131 ± 3 kJ/mol, barrier 285 ± 3 kJ/mol

N[C:5](=O)[CH2:1][O:2][S:3](=O)([O-])=[O:4] → N[C:5](=O)[O:4][S:3](=O)[O-].[CH2:1]=[O:2] (loss of formaldehyde): broken C1–C5, O2–S3; formed O4–C5; reaction energy 91 ± 3 kJ/mol, barrier 409 ± 3 kJ/mol

CC(=[CH2:1])[N:2](C)/[N:3]=[CH:4]/C → CC([CH3:1])=[N:2]C.C[C:4]#[N:3] (fragmentation): broken N2–N3, C4–H5; formed C1–H5; reaction energy -101 ± 2 kJ/mol, barrier 136 ± 3 kJ/mol

C=C(C)[N:1](C)/[N:2]=[CH:3]/C → C=C(C)[NH:1]C.C[C:3]#[N:2] (fragmentation): broken N1–N2, C3–H4; formed N1–H4; reaction energy -91 ± 2 kJ/mol, barrier 229 ± 2 kJ/mol

CSC[CH:1](C#[N:2])[SiH3:3] → CSC[CH:1]=C=[N:2][SiH3:3] ([1,3] shift of a group): broken C1–Si3; formed N2–Si3; reaction energy 40 ± 2 kJ/mol, barrier 225 ± 2 kJ/mol

CSCC([C:1]#[N:2])[SiH3:3] → CSCC1[C:1](=[NH:2])[SiH2:3]1 (rearrangement): broken Si3–H4; formed C1–Si3, N2–H4; reaction energy 163 ± 2 kJ/mol, barrier 318 ± 2 kJ/mol

N#CC(CS[CH3:1])[SiH3:2] → N#CC1CS[CH2:1][SiH2:2]1.[H:3][H:4] (loss of hydrogen): broken C1–H3, Si2–H4; formed C1–Si2, H3–H4; reaction energy 36 ± 2 kJ/mol, barrier 323 ± 2 kJ/mol

CSC[CH:1]([SiH3])C#[N:2] → CSC[C:1]([SiH3])=C=[NH:2] (rearrangement): broken C1–H3; formed N2–H3; reaction energy 77 ± 2 kJ/mol, barrier 354 ± 2 kJ/mol

O=[N+]([O:2][CH2:1][NH2:4])[O-:3].[N+](=[NH:5])=[N-:6] → [CH2:1]=[NH:4].[N+](=[N-:5])=[NH:6].[O-][N+](=[O:2])[OH:3] (fragmentation): broken C1–O2, N4–H7, N5–H8; formed O3–H8, H7–N6; reaction energy 90 ± 3 kJ/mol, barrier 82 ± 3 kJ/mol

N=[N+]=[N-:4].N[CH2:1][O:2][N+:3](=O)[O-] → N=[N+]=[NH:4].N[CH:1]=[O:2].O=[N:3][O-] (fragmentation): broken C1–H5, O2–N3; formed H5–N4; reaction energy 47 ± 9 kJ/mol, barrier 251 ± 9 kJ/mol